Computed reactions, easiest found (gas phase, no zero-point energy; reactants and products apart; closed-shell steps only)

reaction, barrier, reaction energy (kcal/mol)
CC(=N)C(=N)N.CC(=N)CN=O >> CC(=N)/C=N/OC(C)(N)C(=N)N  15.3 ± 0.9  -34.7 ± 0.8
CC(=N)C(=N)N.CC(=N)CN=O >> C.CC(=N)C(=N)NC(=N)CN=O  103.1 ± 0.8  -7.7 ± 0.8
NC1(F)C[SiH2]CN1 >> F.N=C1C[SiH2]CN1  24.1 ± 0.5  9.5 ± 0.5
NC1(F)C[SiH2]CN1 >> F.NC1=[NH+]C[SiH-]C1  38.8 ± 0.5  40.5 ± 0.5
NC1(F)C[SiH2]CN1 >> F.NC1=NC[SiH2]C1  55.8 ± 0.5  7.3 ± 0.5
N=C1CC=C(C(=O)F)S1 >> [NH-]C1=CCC(C(=O)F)=[S+]1  54.0 ± 0.6  43.7 ± 2.1
N=C1CC=C(C(=O)F)S1 >> N#CC/C=C(\S)C(=O)F  56.9 ± 0.6  7.0 ± 0.6
N=C1CC=C(C(=O)F)S1 >> N=C1C=C/C(=C(/[O-])F)[SH+]1  59.8 ± 0.6  38.5 ± 0.6
N=C1CC=C(C(=O)F)S1 >> Nc1ccc(C(=O)F)s1  63.9 ± 0.6  -13.5 ± 0.6
N=C1CC=C(C(=O)F)S1 >> O=C(F)C1=CC=CNS1  64.8 ± 2.1  16.1 ± 0.6
N=C1CC=C(C(=O)F)S1 >> N=C1CC2OC(F)=C2S1  67.7 ± 0.6  52.0 ± 0.6
C[C@@]1(F)CC[C@](O)(F)O[C@H]1Br >> Br.CC(F)(C=O)CCC(=O)F  28.9 ± 0.8  14.7 ± 0.8
C[C@@]1(F)CC[C@](O)(F)O[C@H]1Br >> C[C@@]1(F)CCC(=O)O[C@H]1Br.F  42.6 ± 0.8  6.0 ± 0.8
C[C@@]1(F)CC[C@](O)(F)O[C@H]1Br >> C[C@@](F)(CCC(=O)F)[C@@H](O)Br  46.5 ± 0.8  2.3 ± 0.8
C[C@@]1(F)CC[C@](O)(F)O[C@H]1Br >> C[C@@]1(F)CC=C(O)O[C@H]1Br.F  55.3 ± 0.8  22.6 ± 0.8
C[C@@]1(F)CC[C@](O)(F)O[C@H]1Br >> CC1=C(Br)OC(O)(F)CC1.F  66.0 ± 0.8  14.8 ± 0.8
C[C@@]1(F)CC[C@](O)(F)O[C@H]1Br >> CC1=CC[C@](O)(F)O[C@H]1Br.F  66.9 ± 0.8  13.4 ± 0.8
C[C@@]1(F)CC[C@](O)(F)O[C@H]1Br >> C[C@@](F)(CCC(=O)O)[C@@H](F)Br  82.6 ± 0.8  -0.4 ± 0.8
C[C@@]1(F)CC[C@](O)(F)O[C@H]1Br >> C[C@@]1(F)C[C@](O)(CF)O[C@H]1Br  99.9 ± 0.8  12.6 ± 0.8
C[C@@H]1OC[C@H]1C=O >> C=CC=O.CC=O  42.1 ± 0.3  2.5 ± 0.3
C[C@@H]1OC[C@H]1C=O >> C/C=C/C=O.C=O  47.8 ± 0.3  7.0 ± 0.3
C[C@@H]1OC[C@H]1C=O >> C=COC/C=C/O  60.2 ± 0.3  6.0 ± 0.3
C[C@@H]1OC[C@H]1C=O >> C=CC(C=O)CO  63.0 ± 0.3  -7.8 ± 0.3
C[C@@H]1OC[C@H]1C=O >> CC1C=COCO1  64.0 ± 2.0  -10.6 ± 0.3
C[C@@H]1OC[C@H]1C=O >> CC1OC/C1=C/O  72.1 ± 0.3  10.5 ± 0.3
C[C@@H](O)[C@H](C)N(C)N >> C=CC(C)N(C)N.O  73.5 ± 0.6  16.7 ± 0.6
C[C@@H](O)[C@H](C)N(C)N >> CC=O.CCN(C)N  84.9 ± 0.6  16.1 ± 0.6
C[C@@H](O)[C@H](C)N(C)N >> C.CC(C=O)N(C)N  94.3 ± 0.6  12.9 ± 0.6
CNCOC[C@@H](Cl)[C@@H](C)O >> CNCO/C=C\C(C)O.Cl  51.8 ± 0.7  18.4 ± 0.7
CNCOC[C@@H](Cl)[C@@H](C)O >> CNCOCC(C)C=O.Cl  56.6 ± 0.7  10.3 ± 0.7
CNCOC[C@@H](Cl)[C@@H](C)O >> CNCOC/C=C(\C)O.Cl  59.0 ± 0.7  15.9 ± 0.7
CNCOC[C@@H](Cl)[C@@H](C)O >> C/C=C(/Cl)COCNC.O  72.3 ± 0.7  18.8 ± 0.7
CCO/C=C(\C)CO >> C=C.CC(C=O)CO  50.0 ± 0.3  9.2 ± 0.3
CCO/C=C(\C)CO >> C/C=C\OCC.C=O  74.9 ± 0.3  20.7 ± 0.3